Isomers by computed energy, kJ/mol (gas phase, no zero-point energy; best shapes found; from a machine-learned potential, ±3 kJ/mol)

CCN[C@H]1CC(C)(C)S[C@H]1O  0
CCNC(CC(C)C)C(O)=S  13
CCNCCC(C)(C)SC=O  35
CCNC(C=O)CC(C)(C)S  59
C=C(C)S[C@@H](O)[C@H](C)NCC  97
C=C(C)C[C@H](NCC)[C@H](O)S  101